Calculated barriers (electronic energies, gas phase; relative to separate molecules; closed-shell steps only; machine-learned potential)

product, barrier (kJ/mol)

# CCS[BH-](CCl)[NH+]1CC(F)=C1C
C/C=C(\F)CNB(CCl)SCC	269 ± 4
CCSB[NH+]1C[C-](F)C1(C)CCl	326 ± 4

# COCC(F)COF
COCC(F)C=O.F	172 ± 2
COC[C@@H](F)[C@@H](O)F	216 ± 2
COCC(F)OCF	229 ± 2
COC/C=C/OF.F	280 ± 2

# C=C=NN(C#CO)C(=O)ON
N#CCC(O)=C=NC(=O)ON	59 ± 3
C=C=NC(O)=C=NC(=O)ON	95 ± 9
CC1=NN(C(=O)ON)C1=C=O	152 ± 3
C=C=NN([C]C=O)C(=O)ON	238 ± 3

# CC1(C)NC=C=C(N)N1N
CC1(C)N(N)C(N)=C2CN21	290 ± 3

# N#CC(O)=S
N#CC(=O)S	133 ± 1
[C-]#[N+]C(O)=S	237 ± 1
O=C=S.[C-]#[NH+]	249 ± 1
C#N.O=C=S	259 ± 2

# CN(S)NCN.OB1OCC1=S
CN(S)NCNSC1COB1O	168 ± 4
CN(NCN)SB(O)OCC=S	175 ± 4